Computed reactant, transition state and product (gas phase, no zero-point energy; ±0.6 kcal/mol)

[BH3-]O/C(=C\C=[O+]\C)OC → BO/C(=C\COC)OC ([1,5] hydrogen shift)

20
reactant, positions in Å
C -0.59 -1.49 -0.84
C 0.67 -1.33 -0.41
C 1.07 -0.27 0.51
O 0.66 0.89 0.54
O 2.00 -0.65 1.36
C 2.50 0.37 2.24
O -1.60 -0.80 -0.34
C -2.72 -0.62 -1.21
H -0.83 -2.24 -1.58
H 1.43 -2.03 -0.70
H 3.28 -0.11 2.82
H 1.71 0.73 2.88
H 2.90 1.20 1.66
H -3.54 -0.30 -0.59
H -2.96 -1.57 -1.70
H -2.48 0.14 -1.95
B -0.16 1.75 -0.58
H 0.49 2.76 -0.63
H -1.26 1.89 -0.12
H -0.13 1.09 -1.59

20
transition state, 14 kcal/mol above the reactant
C -0.56 -1.12 -0.92
C 0.59 -1.37 -0.16
C 1.05 -0.36 0.67
O 0.70 0.86 0.57
O 2.02 -0.65 1.53
C 2.66 0.47 2.16
O -1.73 -0.91 -0.31
C -2.78 -0.53 -1.19
H -0.64 -1.53 -1.93
H 1.26 -2.16 -0.44
H 3.44 0.04 2.78
H 1.95 1.02 2.77
H 3.09 1.13 1.41
H -3.69 -0.50 -0.59
H -2.89 -1.27 -1.99
H -2.58 0.45 -1.61
B -0.19 1.42 -0.51
H 0.35 2.37 -1.00
H -1.31 1.57 -0.11
H -0.30 0.46 -1.38

20
product, -16 kcal/mol relative to the reactant
C -0.54 -0.94 -1.18
C 0.47 -1.16 -0.11
C 1.29 -0.22 0.35
O 1.28 1.08 -0.07
O 2.29 -0.50 1.21
C 2.44 0.41 2.29
O -1.83 -0.81 -0.62
C -2.81 -0.71 -1.62
H -0.53 -1.80 -1.87
H 0.58 -2.15 0.32
H 3.18 -0.02 2.95
H 1.49 0.53 2.83
H 2.79 1.38 1.94
H -3.77 -0.60 -1.13
H -2.83 -1.61 -2.24
H -2.63 0.15 -2.27
B 0.23 1.91 0.18
H 0.31 3.00 -0.28
H -0.68 1.53 0.85
H -0.29 -0.05 -1.77

Changing bonds at start, saddle and product (Å; atoms numbered as listed): B17-H20 1.21, 1.30, 2.82; C1-H20 2.72, 1.67, 1.10